Calculated reactions, lowest barriers found (gas phase, electronic energies; reactants and products apart; closed-shell steps only; ±3 kJ/mol)

# CC1=NC1=O.C[C@@H]1N[Si@H]1C

| product | barrier (kJ/mol) | reaction energy (kJ/mol) | kind |
|---|---|---|---|
| CC1[NH+](C2(C)N=C2[O-])[SiH]1C | 8 | -32 | addition |
| C[C@@H]1N[Si@H]1C[C@@]1(C)N=C1O | 288 | -50 | addition |

---

# COSC#CCl.N=C1C=NCO1

| product | barrier (kJ/mol) | reaction energy (kJ/mol) | kind |
|---|---|---|---|
| CO[S+]=C=C(Cl)N1C=C([NH-])OC1 | 76 | -21 | addition |
| COS/C(=C\Cl)C1N=COC1=N | 152 | -201 | addition |

---

# CC1=C(C)CC(N=N)=CC1

| product | barrier (kJ/mol) | reaction energy (kJ/mol) | kind |
|---|---|---|---|
| CC1=C[C@@H](N=N)[C@@H]2C[C@]12C | 303 | +64 |  |

---

# CC1C=[O+][B-](C)(CO)C1

| product | barrier (kJ/mol) | reaction energy (kJ/mol) | kind |
|---|---|---|---|
| CCB1C[C@@H](C)[C@H](O)O1 | 156 | -168 |  |
| CB1COC(C(C)C)O1 | 178 | -136 |  |
| C=CCCOB(C)CO | 259 | -37 |  |
| CCC[B-]1(C)COC=[O+]1 | 270 | -49 |  |
| CCCB(C)CO.[C-]#[O+] | 372 | +49 | loss of carbon monoxide |